Isomers by computed energy, kcal/mol (gas phase, no zero-point energy; best shapes found; from a machine-learned potential, ±0.6 kcal/mol)

| isomer | energy |
|---|---|
| C=C(C)O/C(=C\N)C(C)=N | 0.0 |
| C=C(C)O[C@H]1C(C)=N[C@@H]1N | 10.2 |
| C=C(C)OC1=C(C)NC1N | 21.4 |

---

| isomer | energy |
|---|---|
| NCCC1=NOCO1 | 0.0 |
| CCNC1=NOCO1 | 0.1 |
| C1CC2(N1)NOCO2 | 20.0 |
| NOCOC1=NCC1 | 27.6 |